Easiest reactions found, calculated (electronic energies, gas phase; relative to separate molecules; machine-learned potential)

reaction, barrier, reaction energy (kJ/mol)
C[SiH2]C1CO1.S=CC1=CS1>>C[SiH](C1CO1)[S+]1C/C1=C\[S-],72 ± 9,-114 ± 3